Computed reactions, easiest found (electronic energies, gas phase; from a machine-learned potential, ±0.015 eV)

reaction, barrier, reaction energy (eV)
C=C(C)CCC(=O)[O-] >> C=C1CCC([O-])(O)C1  1.98  1.21
C=C(C)CCC(=O)[O-] >> C=C(C)C/C=C(\[O-])O  2.37  0.96
C=C(C)CCC(=O)[O-] >> C=C(C)COC(=C)[O-]  2.57  1.53
C=C(C)CCC(=O)[O-] >> [CH-]=C(C)CCC(=O)O  2.59  2.16